Calculated reactions (gas phase, no zero-point energy; machine-learned potential, ±0.7 kcal/mol)

Reactions of C=C[C@@](N)(S)[C@@H]1C[C@]1(F)[SiH3]

| product | barrier (kcal/mol) | kind |
|---|---|---|
| C=C[C@@]([NH3+])([S-])[C@@H]1C[C@]1(F)[SiH3] | 35.0 | [1,3] hydrogen shift |